Calculated barriers (electronic energies, gas phase; closed-shell steps only; machine-learned potential)

OCC[C@@H]1C=C[C@H](C(F)(F)F)C=C1
→ FC(F)(F)[C@H]1C=C[C@H]2CCO[C@H]2C1: activation energy 57 ± 1 kcal/mol
→ OCCC1=C[C@H]2[C@@H](C1)[C@H]2C(F)(F)F: activation energy 61 ± 1 kcal/mol
→ OCC[C@H]1[C@H]2C=C(C(F)(F)F)C[C@H]21: activation energy 68 ± 1 kcal/mol
→ F.OCCC1C=CC(=C(F)F)C=C1: activation energy 74 ± 1 kcal/mol  (loss of hydrogen fluoride)
→ FC(F)(F)[C@H]1C=C[C@H]2CCO[C@@H]1C2: activation energy 76 ± 1 kcal/mol
→ C=O.C[C@@H]1C=C[C@H](C(F)(F)F)C=C1: activation energy 94 ± 1 kcal/mol  (loss of formaldehyde)

S[C@@H]1C=C[C@@H](Cl)C=C1
→ Cl.Sc1ccccc1: activation energy 34 ± 1 kcal/mol  (loss of hydrogen chloride)
→ Clc1ccccc1.S: activation energy 41 ± 1 kcal/mol  (loss of hydrogen sulfide)
→ S[C@H]1C=CC=C[C@@H]1Cl: activation energy 44 ± 2 kcal/mol  ([1,3] shift of a group)
→ Cl[C@H]1C=C[C@@H]2S[C@@H]2C1: activation energy 57 ± 1 kcal/mol

FC(F)C1C=CCC=C1
→ F.FC=C1C=CCC=C1: activation energy 66 ± 1 kcal/mol  (loss of hydrogen fluoride)
→ FC(F)[C@H]1[C@H]2C=CC[C@H]21: activation energy 66 ± 1 kcal/mol
→ FC(F)C1=C[C@H]2C[C@H]2C1: activation energy 68 ± 1 kcal/mol
→ FCF.c1ccccc1: activation energy 74 ± 1 kcal/mol

CC(=O)CC1C=CCC=C1
→ C=C(C)OC1C=CC=CC1: activation energy 48 ± 1 kcal/mol  ([3,3] sigmatropic shift)
→ C=C1C[C@H]2C=CCC[C@H]2O1: activation energy 59 ± 1 kcal/mol
→ C[C@H]1C[C@@H]2C=CC=C[C@@H]2O1: activation energy 63 ± 1 kcal/mol
→ CC(=O)C[C@H]1[C@H]2C=CC[C@H]21: activation energy 65 ± 1 kcal/mol
→ C=C1C[C@H]2C=CC[C@H](C2)O1: activation energy 65 ± 1 kcal/mol
→ CC(=O)CC1=C[C@H]2C[C@H]2C1: activation energy 68 ± 1 kcal/mol
→ C=C1C=CCC=C1.CC=O: activation energy 69 ± 1 kcal/mol  (loss of acetaldehyde)
→ C=C(O)CC1C=CCC=C1: activation energy 69 ± 1 kcal/mol  ([1,3] hydrogen shift)
→ CC1=C[C@H]2C=CC[C@H](C2)O1: activation energy 69 ± 1 kcal/mol
→ C/C(O)=C\C1C=CCC=C1: activation energy 70 ± 1 kcal/mol  ([1,3] hydrogen shift)

C[Si](C)(C)[C@@H]1C=C[C@@H]([N+](=O)[O-])C=C1
→ C[Si](C)(C)[C@H]1C=CC=C[C@@H]1ON=O: activation energy 32 ± 1 kcal/mol  ([2,3] sigmatropic shift)

C#C[C@@H]1C=C[C@@H](Br)C=C1
→ Br.C#Cc1ccccc1: activation energy 25 ± 1 kcal/mol  (loss of hydrogen bromide)
→ Brc1ccccc1.C#C: activation energy 51 ± 1 kcal/mol  (loss of acetylene)
→ C#C[C@H]1[C@@H]2C=C(Br)C[C@H]12: activation energy 70 ± 1 kcal/mol

FC(F)(F)C1C=CCC=C1
→ FC(F)(F)C1=C[C@H]2C[C@H]2C1: activation energy 69 ± 1 kcal/mol
→ F.FC(F)=C1C=CCC=C1: activation energy 72 ± 1 kcal/mol  (loss of hydrogen fluoride)
→ FC(F)F.c1ccccc1: activation energy 73 ± 1 kcal/mol

Cl[C@@H]1C=C[C@@H](Br)C=C1
→ Br.Clc1ccccc1: activation energy 29 ± 1 kcal/mol  (loss of hydrogen bromide)
→ ClC1=CCC(Br)C=C1: activation energy 112 ± 2 kcal/mol  ([1,3] hydrogen shift)
→ ClC1C=CC(Br)=CC1: activation energy 112 ± 2 kcal/mol  ([1,3] hydrogen shift)

CP(C)[C@@H]1C=C[C@H]([N+](=O)[O-])C=C1
→ CP(C)[C@H]1C=CC=C[C@H]1ON=O: activation energy 39 ± 1 kcal/mol  ([2,3] sigmatropic shift)
→ CP(C)(=O)[C@@H]1C=C[C@H](N=O)C=C1: activation energy 45 ± 1 kcal/mol  ([1,6] shift of a group)
→ CP(C)C1C=C=CC=C1.O=NO: activation energy 64 ± 1 kcal/mol
→ CP(C)C1C=CC(=[N+]([O-])O)C=C1: activation energy 64 ± 1 kcal/mol  ([1,3] hydrogen shift)

CN(C)[C@@H]1C=C[C@H](C#N)C=C1
→ C=NC.N#CC1C=CC=CC1: activation energy 56 ± 1 kcal/mol

NCC1C=CCC=C1
→ C1=CCCC=C1.C=N: activation energy 51 ± 1 kcal/mol
→ CN.c1ccccc1: activation energy 62 ± 2 kcal/mol  (loss of methylamine)
→ C=C1C=CCC=C1.N: activation energy 63 ± 1 kcal/mol  (loss of ammonia)
→ NC[C@H]1[C@H]2C=CC[C@H]21: activation energy 67 ± 1 kcal/mol
→ NCC1=C[C@H]2C[C@H]2C1: activation energy 68 ± 1 kcal/mol
→ N[C@H]1[C@@H]2C=CCC[C@H]12: activation energy 73 ± 1 kcal/mol
→ C1=CCC=CC1.C=N: activation energy 98 ± 1 kcal/mol

O[C@@H]1C=C[C@H](CF)C=C1
→ O[C@H]1[C@H]2C=C(CF)C[C@@H]12: activation energy 59 ± 1 kcal/mol
→ OC1=C[C@@H]2[C@H](C1)[C@@H]2CF: activation energy 66 ± 1 kcal/mol
→ FC[C@H]1C=C[C@H]2O[C@H]2C1: activation energy 73 ± 1 kcal/mol
→ C=CC(/C=C\C=O)CF: activation energy 77 ± 2 kcal/mol
→ FCC1C=C=CC=C1.O: activation energy 84 ± 1 kcal/mol  (loss of water)